Loss of hydrogen fluoride, calculated (gas phase, no zero-point energy; relative to separate molecules; closed-shell steps only; machine-learned potential)

(barrier; eV)
C/C(=C\NN)[C@@]1(F)N[C@@H]1P | C/C(=C\NN)C1=NC1P.F | 1.71 ± 0.03
CC(N)NF.Sc1c[nH]oss1 | C/[NH+]=C/N.F.[S-]c1c[nH]oss1 | 1.76 ± 0.04
CO[C@@H](C)[C@](C)(N)F | COC(C)C(C)=N.F | 1.77 ± 0.02
CCC(N)(F)C(C)(C)Cl | CCC(=N)C(C)(C)Cl.F | 1.85 ± 0.03
CC1(F)NC(=O)CO1 | CC1=NC(=O)CO1.F | 1.85 ± 0.02
C=C(C#CN=C=O)N(C)F | C=NC(=C)C#CN=C=O.F | 2.03 ± 0.03
CC1(F)CC[SiH2]C1 | CC1=C[SiH2]CC1.F | 2.29 ± 0.02
F[C@@H]1CC[C@H](S)CS1 | F.SC1CC=CSC1 | 2.51 ± 0.02
CSC(=O)C(=N)F | CSC(=O)C#N.F | 2.59 ± 0.02
N[C@@H](O)[C@]1(F)C[C@H](O)C1 | F.N[C@@H](O)C1=C[C@H](O)C1 | 2.92 ± 0.03
N=C1[C@@H](O)[C@@H]1CF | C=C1C(=N)C1O.F | 2.98 ± 0.02
F[C@@]12[SiH2][C@@H]1[Si@@]2(S)Cl | F.S[Si]1(Cl)C2=C1[SiH2]2 | 2.99 ± 0.02
CC1CC(F)(F)CCN1C | CC1CC(F)=CCN1C.F | 3.03 ± 0.03
NCC(F)F | F.N/C=C/F | 3.07 ± 0.02
FC1=C2CC12F | F.FC1=C2C=C12 | 3.13 ± 0.02
FC1CC1=C=CP | F.PC#CC1=CC1 | 3.21 ± 0.02
CC[C@@]1(CN)C[C@@H]1F | CCC1(CN)C=C1.F | 3.44 ± 0.02
O=C/C=C/C(F)(F)F | F.O=CC=C=C(F)F | 3.88 ± 0.03